Easiest computed reactions found for CC(=O)/C=C\C=O, by partner (gas phase, no zero-point energy; relative to separate molecules; from a machine-learned potential)

| partner | products | barrier (kcal/mol) | reaction energy (kcal/mol) |
|---|---|---|---|
| methylborane | CBC(CC=O)C(C)=O | -0.7 ± 0.6 | -36.6 ± 0.6 |
| ozone | CC(=O)[C@H]1OOO[C@H]1C=O | 3.1 ± 0.5 | -50.7 ± 0.4 |
| formonitrile oxide | CC(=O)/C=C\C1OC=NO1 | 14.2 ± 0.7 | -33.9 ± 0.7 |
| boron trifluoride | CC(=O)C(F)/C=C\OB(F)F | 21.5 ± 0.8 | 1.5 ± 0.8 |
| hydrogen bromide | C/C(O)=C/C(Br)C=O | 7.3 ± 0.6 | -11.7 ± 0.6 |
| dimethylborane | CB(C)OC(C)/C=C\C=O | 2.6 ± 0.7 | -52.1 ± 0.7 |
| hydrazoic acid | CC(=O)[C@H]1N=NN[C@H]1C=O | 13.9 ± 0.7 | -23.2 ± 0.7 |
| methylenetrimethylphosphorane | C=C(/C=C\C=O)OP(C)(C)(C)C | 8.0 ± 0.8 | -18.7 ± 0.8 |
| 2-methoxybutadiene | C=C(OC)[C@H]1COC(C)=C[C@@H]1C=O | 23.5 ± 0.5 | -27.3 ± 0.5 |